Calculated barriers (gas phase, electronic energies; relative to separate molecules; closed-shell steps only)

**CC12C=C1SCOC2**
1. C=C(C)C=C=S.C=O; barrier 31 ± 1 kcal/mol
2. C=C1SCOC=C1C; barrier 65 ± 1 kcal/mol
3. C=C1C=CSCOC1; barrier 67 ± 1 kcal/mol

**CC1NO1.S=C1NCCO1**
1. C[C@@H]1ON1[C@@]1([S-])[NH2+]CCO1; barrier 42 ± 1 kcal/mol

**CN1CCC1(F)N=O**
1. C=NCC/C(F)=N/O; barrier 34 ± 1 kcal/mol
2. CN1CCC(F)=[N+]1[O-]; barrier 50 ± 2 kcal/mol
3. CN1CC=C1N=O.F; barrier 50 ± 2 kcal/mol

**COC(=N)C1=CCCO1**
1. C/C=C\C(=O)C(=N)OC; barrier 67 ± 1 kcal/mol
2. COC1=C2OCCC2N1; barrier 77 ± 1 kcal/mol